Isomers by computed energy, kJ/mol (electronic energies, gas phase; best shapes found; ±3 kJ/mol)

C[C@@H](O)[C@@H](OB(O)O)N(C)C  0
CN(C)[C@H](O)[C@H](O)CB(O)O  100
CN[C@H](O)[C@@H](CB(O)O)OC  141